Lowest calculated barriers found (gas phase, no zero-point energy; products apart; from a machine-learned potential)

reaction, barrier, reaction energy (kcal/mol)
CSCC1=NC1(C)F >> C=C1NC1(C)F.C=S  46.2 ± 0.6  +35.9 ± 0.6
CSCC1=NC1(C)F >> CSCC#[N+][C-](C)F  48.1 ± 0.6  +19.4 ± 0.6
CSCC1=NC1(C)F >> CS/C=C1N=C/1C.F  55.0 ± 0.6  +28.4 ± 0.6
CSCC1=NC1(C)F >> C=C1N=C1CSC.F  57.5 ± 0.6  +28.2 ± 0.6
CSCC1=NC1(C)F >> C=C(F)C(=N)CSC  60.3 ± 2.1  -15.5 ± 0.6
C[C@@H]1O[C@@H]2O[C@@H]2O1 >> CC=O.O=CC=O  25.5 ± 0.3  +2.8 ± 0.3